Calculated reaction energies (gas phase, electronic energies; relative to separate molecules; products apart, ions in contact; from a machine-learned potential)

Reactant: C=CCCC=C=O.CS
Product: CSC(C)CCC=C=O
Reaction energy: -103 ± 3 kJ/mol

Reactant: CS.N#Cc1ccc(CC=C=O)cc1
Product: CSC(=O)CCc1ccc(C#N)cc1
Reaction energy: -160 ± 4 kJ/mol

Reactant: CC(=C=O)[N+](=O)[O-].CS
Product: CSC(=O)/C(C)=[N+](/[O-])O
Reaction energy: -99 ± 3 kJ/mol

Reactant: CC(=C=O)[N+](=O)[O-].CS
Product: CSON(O)C(C)=C=O
Reaction energy: +59 ± 3 kJ/mol

Reactant: CC(=C=O)[N+](=O)[O-].CS
Product: CS[N+]([O-])(O)C(C)=C=O
Reaction energy: +85 ± 3 kJ/mol

Reactant: CC(=C=O)[N+](=O)[O-].CS
Product: CC(=C=O)[N+](=O)O.C[S-]
Reaction energy: +189 ± 9 kJ/mol

Reactant: CC(=C=O)[N+](=O)[O-].CS
Product: CC(=C=O)N=O.C[SH]=O
Reaction energy: +38 ± 3 kJ/mol

Reactant: CC(=C=O)[N+](=O)[O-].CS
Product: CO[N+](=O)C(C)=C=O.[SH-]
Reaction energy: +247 ± 9 kJ/mol

Reactant: C=CCC(C)=C=O.CS
Product: C=CC/C(C)=C(/O)SC
Reaction energy: -78 ± 3 kJ/mol

Reactant: C=CCC(C)=C=O.CS
Product: C=CCC(C)C(=O)SC
Reaction energy: -158 ± 3 kJ/mol

Reactant: C=CCC(C)=C=O.CS
Product: CSCCCC(C)=C=O
Reaction energy: -97 ± 3 kJ/mol

Reactant: CC=C=O.CS
Product: C/C=C(\O)SC
Reaction energy: -73 ± 2 kJ/mol

Reactant: CC=C=O.CS
Product: CCC(=O)SC
Reaction energy: -154 ± 2 kJ/mol

Reactant: CC=C=O.CS
Product: C/C=C(/O)SC
Reaction energy: -69 ± 2 kJ/mol

Reactant: CC=C=O.CS
Product: CSC(C)C=O
Reaction energy: -102 ± 2 kJ/mol

Reactant: CC=C=O.CS
Product: CCC(=O)CS
Reaction energy: -123 ± 2 kJ/mol

Reactant: CC=C=O.CS
Product: CC#CO.CS
Reaction energy: +121 ± 2 kJ/mol

Reactant: CS.Cc1ccc(CC=C=O)cc1
Product: CSC(=O)CCc1ccc(C)cc1
Reaction energy: -158 ± 4 kJ/mol

Reactant: CO.O=C=CCCC(=O)O
Product: COC(=O)CCCC(=O)O
Reaction energy: -179 ± 2 kJ/mol

Reactant: CO.COCCC=C=O
Product: COCC/C=C(/O)OC
Reaction energy: -56 ± 2 kJ/mol

Reactant: CO.COCCC=C=O
Product: COCCCC(=O)OC
Reaction energy: -178 ± 2 kJ/mol

Reactant: CC(=C=O)B(O)O.CO
Product: COB(O)C(C)=C=O.O
Reaction energy: -5 ± 3 kJ/mol

Reactant: CC(=C=O)B(O)O.CO
Product: CC=C=O.OCB(O)O
Reaction energy: +34 ± 3 kJ/mol

Reactant: CC(=C=O)B(O)O.CO
Product: CC(B(O)O)C(=O)CO
Reaction energy: -100 ± 3 kJ/mol

Reactant: CC=C=O.CO
Product: C/C=C\O.C=O
Reaction energy: +6 ± 1 kJ/mol

Reactant: CC=C=O.CO
Product: CCC(=O)OC
Reaction energy: -179 ± 1 kJ/mol

Reactant: CC=C=O.CO
Product: CC#CO.CO
Reaction energy: +121 ± 1 kJ/mol

Reactant: CC=C=O.CO
Product: C/C=C(\O)OC
Reaction energy: -56 ± 1 kJ/mol

Reactant: CC(=C=O)CC(=O)O.CO
Product: COC(=O)C(C)CC(=O)O
Reaction energy: -187 ± 2 kJ/mol

Reactant: CC(=C=O)CC(=O)O.CO
Product: COC(O)(O)CC(C)=C=O
Reaction energy: -3 ± 2 kJ/mol

Reactant: CC(=C=O)CC(=O)O.CO
Product: COC(=O)CC(C)=C=O.O
Reaction energy: -17 ± 2 kJ/mol

Reactant: CC#CCC=C=O.CO
Product: CC#CCCC(=O)OC
Reaction energy: -182 ± 2 kJ/mol

Reactant: CC#CCC=C=O.CO
Product: CO/C(C)=C/CC=C=O
Reaction energy: -133 ± 2 kJ/mol